Isomers, calculated energies in kJ/mol (electronic energies, gas phase; best shapes found; machine-learned potential, ±3 kJ/mol)

c1cnc2c(c1)NCCC2  0
C/C=C/c1ncccc1N  48
C=CCc1ncccc1N  59
Nc1cccnc1C1CC1  83
C[C@H]1C[C@]12N=CC=CC2=N  176
NC1=C[C@H]2C=N[C@@]13C[C@@H]3C2  303

---

Nc1ncccc1F  0
N=c1[nH]cccc1F  57
N=C1N=CCC=C1F  121
NC1=NC=C=CC1F  302
N[C@]12N=C[C@@H]3[C@H]1[C@@]32F  324